Computed activation energies (gas phase, no zero-point energy; relative to separate molecules; ±0.02 eV)

{
 "reactant": "COCC(=O)O.CS",
 "reactions_ev": [
  {
   "product": "COCC(O)(O)SC",
   "barrier": 1.83,
   "type": "addition"
  },
  {
   "product": "COCC(=O)SC.O",
   "barrier": 1.88
  },
  {
   "product": "COC.CS.O=C=O",
   "barrier": 2.93,
   "type": "loss of carbon dioxide"
  },
  {
   "product": "COCC(=O)CS.O",
   "barrier": 3.47
  }
 ]
}

* * *

{
 "reactant": "CS.N#CCC(=O)O",
 "reactions_ev": [
  {
   "product": "CSC(O)(O)CC#N",
   "barrier": 1.7,
   "type": "addition"
  },
  {
   "product": "CSC(=N)CC(=O)O",
   "barrier": 2.14,
   "type": "addition"
  },
  {
   "product": "CSN[C]CC(=O)O",
   "barrier": 2.66,
   "type": "addition"
  }
 ]
}